Computed activation energies (electronic energies, gas phase; closed-shell steps only; machine-learned potential)

COC(=O)[C@H]1C[C@@H]1C(N)=O
→ COC(=O)[C@H]1C[C@@H]1C(=N)O: activation energy 2.00 ± 0.03 eV  ([1,3] hydrogen shift)
CC1C=C(C#N)C1(O)O
→ C/C=C/C(C#N)=C(O)O: activation energy 1.42 ± 0.03 eV  (ring opening)
→ CC1C=C(C#N)C1=O.O: activation energy 1.96 ± 0.03 eV  (loss of water)
→ CC(/C=C/C#N)C(=O)O: activation energy 2.02 ± 0.03 eV
→ CC(C=C=C=N)C(=O)O: activation energy 2.17 ± 0.03 eV
→ C[C@H]1C[C@]2(C#N)O[C@]12O: activation energy 3.44 ± 0.03 eV
→ CC1=CC(=C=N)C1(O)O: activation energy 4.30 ± 0.03 eV  ([1,5] hydrogen shift)
O[C@H]1CC[C@H](F)NO1
→ F.OC1CCC=NO1: activation energy 1.91 ± 0.02 eV  (loss of hydrogen fluoride)
→ O=CCCC(F)NO: activation energy 2.09 ± 0.02 eV
→ F.OC1CC=CNO1: activation energy 2.15 ± 0.02 eV  (loss of hydrogen fluoride)
→ O[C@H]1C[C@H](CF)NO1: activation energy 3.79 ± 0.02 eV
→ [O-][NH+]1C(O)CCC1F: activation energy 5.21 ± 0.02 eV  ([1,2] shift of a group)
OC[C@](Br)([C@H]1BC1)[C@H](S)Cl
→ OC/C(=C/CBBr)C(S)Cl: activation energy 0.09 ± 0.03 eV
→ B/C=C/[C@@](Br)(CO)[C@H](S)Cl: activation energy 1.49 ± 0.03 eV
→ BC(=C)[C@@](Br)(CO)[C@H](S)Cl: activation energy 1.49 ± 0.03 eV
→ Cl.OC[C@@](Br)(C=S)[C@H]1BC1: activation energy 1.86 ± 0.03 eV  (loss of hydrogen chloride)
CCC(/N=C/NC)=C(/Cl)Br
→ CCC1=N[C@H](NC)[C@@]1(Cl)Br: activation energy 1.46 ± 0.03 eV  (ring closure (ring of 4))
NC(N)CCF
→ N.N=CCCF: activation energy 2.44 ± 0.02 eV  (loss of ammonia)
→ C=CC(N)N.F: activation energy 2.72 ± 0.02 eV  (loss of hydrogen fluoride)
→ N.N/C=C\CF: activation energy 2.99 ± 0.02 eV  (loss of ammonia)
→ F.NC1CCN1: activation energy 3.17 ± 0.02 eV  (loss of hydrogen fluoride)
→ CC(F)C(N)N: activation energy 3.40 ± 0.02 eV
C=C1[C@H](C(C)=O)NB(O)[C@H]1O
→ C[C@]1(O)CC2=C(O)B(O)N[C@H]21: activation energy 2.47 ± 0.03 eV
→ C[C@@]12CC(=O)[C@@H]1NB(O)[C@H]2O: activation energy 2.93 ± 0.09 eV
→ C=C1/C(=C(/C)O)NB(O)C1O: activation energy 2.95 ± 0.03 eV  ([1,3] hydrogen shift)
→ C=CC(NB(O)C=O)C(C)=O: activation energy 3.75 ± 0.03 eV
C[C@]12CC[C@H]1OCC=N2
→ C=C/N=C(/C)CCC=O: activation energy 1.90 ± 0.03 eV
→ C=C/N=C(\C)CCC=O: activation energy 2.14 ± 0.03 eV
→ C=COC/C=N\C(=C)C: activation energy 3.08 ± 0.09 eV
→ CC1(/N=C\CO)C=CC1: activation energy 3.23 ± 0.03 eV
NC(CCC(=O)O)B(O)O
→ OB(O)C1CCC(O)(O)N1: activation energy 1.79 ± 0.03 eV
→ NC(CC=C(O)O)B(O)O: activation energy 1.80 ± 0.03 eV
→ N.O=C(O)C/C=C/B(O)O: activation energy 3.02 ± 0.03 eV  (loss of ammonia)
→ CCC(N)B(O)O.O=C=O: activation energy 3.36 ± 0.03 eV  (loss of carbon dioxide)
→ NC(CC=C=O)B(O)O.O: activation energy 3.76 ± 0.03 eV  (loss of water)
→ CCC(NC(=O)O)B(O)O: activation energy 3.97 ± 0.03 eV
→ CCC(N)B(O)OC(=O)O: activation energy 4.57 ± 0.03 eV
→ CCC(=O)O.N=CB(O)O: activation energy 4.68 ± 0.03 eV
NCC[C@H](N)[C@H]1CO1
→ NCCC(N)CC=O: activation energy 2.56 ± 0.09 eV
→ CC(=O)C(N)CCN: activation energy 2.75 ± 0.09 eV
→ CCN.N=CC1CO1: activation energy 4.58 ± 0.02 eV
OC(F)CC1=CSC1
→ C=C(C=S)CC(O)F: activation energy 1.29 ± 0.02 eV  (ring opening)
→ F.O=CCC1=CSC1: activation energy 2.00 ± 0.02 eV  (loss of hydrogen fluoride)
→ C=C1CSC1.O=CF: activation energy 2.07 ± 0.02 eV
→ O[C@H](F)C[C@@H]1C=[S+][CH-]1: activation energy 2.67 ± 0.03 eV  ([1,2] hydrogen shift)
O=C[C@H]1C[C@@H]1[C@@H]1CO1
→ O=C=CCCC1CO1: activation energy 2.61 ± 0.09 eV
→ CC(=O)[C@H]1C[C@@H]1C=O: activation energy 2.68 ± 0.09 eV
→ C=C(/C=C\O)C1CO1: activation energy 2.76 ± 0.02 eV
→ C[C@@H](C=C=O)[C@@H]1CO1: activation energy 2.79 ± 0.09 eV
→ O=CC1C/C1=C/CO: activation energy 3.08 ± 0.01 eV
→ O/C=C/C/C=C1/CO1: activation energy 3.28 ± 0.02 eV